Computed reactions, easiest found (gas phase, electronic energies; relative to the pair in contact; products in contact; from a machine-learned potential, ±3 kJ/mol)

Reactions of CC(=O)/C=C/[N+](=O)[O-].[Cl-]
→ CC(=O)/C=C/Cl.O=N[O-]: barrier 90 kJ/mol; reaction energy 49 kJ/mol  (substitution at carbon)
→ CC(=O)C=C=[N+]([O-])[O-].Cl: barrier 118 kJ/mol; reaction energy 107 kJ/mol  (hydrogen transfer between molecules)
→ CC(=O)/C=C/N=O.[O-]Cl: barrier 252 kJ/mol; reaction energy 236 kJ/mol  (substitution at oxygen)